Isomers, calculated energies in kcal/mol (gas phase, no zero-point energy; best shapes found; ±0.6 kcal/mol)

C[SiH](C)SC(C)(C)C  0.0
CC(C)CS[SiH](C)C  1.5
CS[SiH](C)C(C)(C)C  6.2

O=C1CCC=C1CCl  0.0
OC1=C(CCl)C=CC1  13.5
C=C/C(CCl)=C1\CO1  54.1

CC1=C(C)[C@H](F)[C@@H](C)C1  0.0
C=C1[C@H](C)C[C@@H](C)[C@@H]1F  7.1
C=C(C)C(F)/C(C)=C/C  20.8
C=C[C@]1(C)[C@@H](F)C1(C)C  32.7

CC[C@H]1C[C@H](C)CPO1  0.0
CC[C@]1(O)C[C@H](C)CP1  9.1
CCC(=O)PCC(C)C  14.4
CCC(=O)CC(C)CP  15.8